Loss of hydrogen chloride, calculated barrier and reaction energy (gas phase, electronic energies; products apart; closed-shell steps only; ±0.6 kcal/mol)

(barrier, reaction energy; kcal/mol)
CC(C)C(F)C(=O)Cl → CC(C)C(F)=C=O.Cl: 55.0, +39.8
CC1=C(Cl)CC(Cl)C1 → CC1=C(Cl)C=CC1.Cl: 56.6, +15.9
O=C=C1CC(Cl)C1 → Cl.O=C=C1C=CC1: 64.1, +22.2
CC1=NC(=S)CC1Cl → CC1=NC(=S)C=C1.Cl: 55.9, +17.9
CC(=O)C(C)CCl → C=C(C)C(C)=O.Cl: 59.7, +15.2
OC(Cl)=C=C1CC1 → Cl.O=C=C=C1CC1: 40.6, +7.4